Calculated relative energies of isomers, kcal/mol (gas phase, no zero-point energy; best shapes found; from a machine-learned potential)

isomer,energy
CN(C)COC(=N)CON=O,0.0
CN(C)COC(=N)C[N+](=O)[O-],0.3 ± 0.8
CN(C)COC(=N)/C=[N+](\[O-])O,8.2 ± 0.8

---

isomer,energy
C=C1CC[C@@H](C)[C@H]1CC,0.0
C/C=C\C/C(C)=C/CC,15.5 ± 0.4
C=CCC/C(C)=C/CC,17.0 ± 0.4
C#CCCC(C)CCC,29.7 ± 0.4

---

isomer,energy
CCC(=O)NC,0.0
CCC(=N)OC,15.9 ± 0.4
C/C=C(/N)OC,31.2 ± 0.4
COC1(N)CC1,41.0 ± 0.4

---

isomer,energy
N=C(CS)NCCO,0.0
N=C(CS)OCCN,2.9 ± 0.6
N=C(CS)O[CH-]C[NH3+],59.4 ± 0.6

---

isomer,energy
CC(=O)CC(=N)OCCCO,0.0
N=C(/C=C/CO)OCCCO,16.5 ± 0.8
N=C(CC1CO1)OCCCO,27.8 ± 0.8
N/C(=C\C1CO1)OCCCO,39.1 ± 0.8

---

isomer,energy
CC(C)NCC=C=S,0.0
CC(C)NCC#CS,13.1 ± 0.6
C[C@@H]1C[C@@H]([C]S)CN1,28.9 ± 0.6

---

isomer,energy
CNC1(OC=O)CN[SiH2]S1,0.0
C/N=C(\CNC(=O)O)S[SiH3],3.9 ± 0.7
CNC1(S[SiH3])CNC(=O)O1,4.9 ± 0.7
CNC1(S[SiH3])CN=C(O)O1,20.6 ± 0.7

---

isomer,energy
CC[C@@]1(C=O)CC[C@@H]1F,0.0
C=CC(F)/C(=C\O)CC,6.8 ± 0.6
CC/C(=C/O)C/C=C/F,8.8 ± 0.6

---

isomer,energy
CN1COC(N)(CF)C1,0.0
CN(C)COC(=N)CF,3.9 ± 0.6
CN(C)CO/C(N)=C\F,22.7 ± 0.6

---

isomer,energy
C/C(=C\O)C(Br)C#N,0.0
CC1=N/C(=C\O)C1Br,20.5 ± 0.6
C/C(=C\Br)N=C=CO,35.3 ± 0.6
CC1=[NH+]/C(=C\[O-])C1Br,44.9 ± 0.6
CC1=NC(C(O)Br)=C1,50.8 ± 0.6
CC1=NC(CO)=C1Br,53.9 ± 0.6